Easiest reactions found, calculated (electronic energies, gas phase; products apart; closed-shell steps only)

Reactant: N#CCC/C(O)=C\F
Product: N=C1CCC(=O)C1F
Barrier: 61.6 ± 0.6 kcal/mol
Reaction energy: -8.9 ± 0.6 kcal/mol

Reactant: N#CCC/C(O)=C\F
Product: CCC#N.O=C=CF
Barrier: 96.2 ± 0.6 kcal/mol
Reaction energy: 28.9 ± 0.6 kcal/mol

Reactant: O/C(=C\CCl)Cc1ccncc1
Product: C=CC(=O)Cc1ccncc1.Cl
Barrier: 21.0 ± 0.8 kcal/mol
Reaction energy: 9.0 ± 0.8 kcal/mol

Reactant: O/C(=C\CCl)Cc1ccncc1
Product: [O-]/C(=C\CCl)CC1=CC=[N+]=CC1
Barrier: 63.6 ± 2.2 kcal/mol
Reaction energy: 62.3 ± 2.2 kcal/mol

Reactant: O/C(=C\CCl)Cc1ccncc1
Product: O/C(=C\c1ccncc1)CCCl
Barrier: 73.0 ± 0.8 kcal/mol
Reaction energy: -3.0 ± 0.8 kcal/mol

Reactant: O/C(=C\CCl)Cc1ccncc1
Product: OC1=C(CCl)C2C=C(CC=N2)C1
Barrier: 107.9 ± 0.8 kcal/mol
Reaction energy: 62.9 ± 0.8 kcal/mol

Reactant: CC[C@H](C)C[C@]1(O)CCO1
Product: CCC(C)CC(=O)CCO
Barrier: 38.1 ± 0.4 kcal/mol
Reaction energy: -16.4 ± 0.4 kcal/mol

Reactant: CC[C@H](C)C[C@]1(O)CCO1
Product: C=C(O)CC(C)CC.C=O
Barrier: 53.0 ± 0.4 kcal/mol
Reaction energy: 15.4 ± 0.4 kcal/mol

Reactant: CC[C@H](C)C[C@]1(O)CCO1
Product: C=C.CCC(C)CC(=O)O
Barrier: 56.9 ± 0.4 kcal/mol
Reaction energy: -9.4 ± 0.4 kcal/mol

Reactant: CC[C@H](C)C[C@]1(O)CCO1
Product: CCC(C)/C=C1\CCO1.O
Barrier: 67.9 ± 0.4 kcal/mol
Reaction energy: 18.5 ± 0.4 kcal/mol

Reactant: CC(C)OC(=O)Br
Product: C=CC.O=C(O)Br
Barrier: 45.5 ± 0.5 kcal/mol
Reaction energy: 21.0 ± 0.5 kcal/mol